[R]C(C)Cl (loss of hydrogen chloride): computed barriers against R (electronic energies, gas phase; products apart; closed-shell steps only; lowest routes found; machine-learned potential)

R = tert-butyl: CC(Cl)C(C)(C)C → C=CC(C)(C)C.Cl

| R | barrier (kcal/mol) | reaction energy (kcal/mol) |
|---|---|---|
| benzyl | 56.9 ± 0.7 | 22.2 ± 0.7 |
| tert-butyl | 53.6 ± 0.5 | 20.8 ± 0.5 |
| 2-thienyl | 47.6 ± 0.6 | 16.6 ± 0.6 |
| 4-aminophenyl | 44.5 ± 0.8 | 18.0 ± 0.7 |
| 4-fluorophenyl | 51.1 ± 0.7 | 17.8 ± 0.7 |
| phenyl | 51.5 ± 0.7 | 17.9 ± 0.6 |
| ethyl | 55.4 ± 0.3 | 22.1 ± 0.3 |
| difluoromethyl | 65.3 ± 0.4 | 20.7 ± 0.4 |
| propargyl | 59.5 ± 0.4 | 21.9 ± 0.4 |
| methoxymethyl | 58.8 ± 0.4 | 22.5 ± 0.4 |
| H | 62.3 ± 0.2 | 21.4 ± 0.2 |
| phenoxy | 43.0 ± 0.7 | 22.0 ± 0.7 |
| 4-chlorophenyl | 51.9 ± 0.7 | 17.7 ± 0.7 |
| cyano | 63.8 ± 0.4 | 15.0 ± 0.3 |
| hydroxy | 46.0 ± 0.3 | 20.7 ± 0.3 |
| chloro | 60.1 ± 0.3 | 19.1 ± 0.3 |
| 4-methoxyphenyl | 47.7 ± 0.8 | 17.9 ± 0.8 |
| isopropenyl | 52.4 ± 0.4 | 17.0 ± 0.4 |
| dihydroxyboryl | 54.3 ± 0.4 | 20.2 ± 0.4 |
| chloromethyl | 59.7 ± 0.3 | 21.9 ± 0.3 |
| trifluoromethoxy | 55.7 ± 0.6 | 20.4 ± 0.6 |
| oxiranyl | 57.5 ± 0.4 | 19.9 ± 0.4 |
| 2-hydroxyethyl | 56.3 ± 0.4 | 21.2 ± 0.4 |
| dimethylamino | 24.5 ± 0.4 | 21.2 ± 0.4 |
| methylsulfonyl | 64.9 ± 0.5 | 20.2 ± 0.5 |
| methoxy | 41.6 ± 0.3 | 20.9 ± 0.3 |
| trimethylsilyl | 54.6 ± 0.5 | 19.9 ± 0.5 |
| acetoxy | 48.9 ± 0.5 | 21.2 ± 0.5 |
| cyanomethyl | 62.0 ± 0.4 | 20.9 ± 0.4 |
| isopropyl | 54.4 ± 0.4 | 21.5 ± 0.4 |
| aminomethyl | 54.3 ± 0.3 | 22.9 ± 0.3 |
| 4-pyridyl | 55.9 ± 0.7 | 17.6 ± 0.6 |
| formyl | 60.8 ± 0.4 | 16.7 ± 0.3 |
| bromo | 61.3 ± 0.3 | 19.5 ± 0.3 |
| 2-furyl | 47.5 ± 0.6 | 16.1 ± 0.6 |
| propynyl | 54.1 ± 0.4 | 16.2 ± 0.4 |
| ethynyl | 57.1 ± 0.4 | 15.8 ± 0.3 |
| fluoro | 60.3 ± 0.3 | 22.1 ± 0.3 |
| mercapto | 49.4 ± 0.3 | 18.5 ± 0.3 |
| fluoromethyl | 61.1 ± 0.3 | 22.0 ± 0.3 |
| vinyl | 53.2 ± 0.4 | 16.8 ± 0.3 |
| cyclobutyl | 54.7 ± 0.5 | 22.4 ± 0.5 |
| methoxycarbonyl | 61.4 ± 0.5 | 16.5 ± 0.5 |
| carbamoyl | 57.4 ± 0.4 | 19.8 ± 0.4 |
| silyl | 56.6 ± 0.3 | 18.5 ± 0.3 |
| cyclopropyl | 50.5 ± 0.4 | 20.9 ± 0.4 |
| acetyl | 60.3 ± 0.4 | 17.9 ± 0.4 |
| allyl | 57.7 ± 0.4 | 21.9 ± 0.4 |
| methyl | 56.8 ± 0.3 | 21.6 ± 0.3 |
| methylthio | 43.6 ± 0.4 | 18.4 ± 0.3 |
| hydroxymethyl | 54.1 ± 0.3 | 23.4 ± 0.3 |
| dimethylphosphino | 57.0 ± 0.4 | 20.8 ± 0.4 |
| 2-oxopropyl | 54.9 ± 0.5 | 21.8 ± 0.5 |